Calculated relative energies of isomers, kcal/mol (gas phase, electronic energies; best shapes found; ±0.7 kcal/mol)

isomer,energy
C=C1CC(C(F)OC)=C1Cl,0
CO/C(F)=C1\CC(C)=C1Cl,1
C=C(C)C(Cl)=C=C(F)OC,12
COC(F)C1=CC(C)=C1Cl,34

isomer,energy
CC(=O)N(C#[NH+])C[SiH3],0
C=C(O)N(C#[NH+])C[SiH3],15
CC(=O)[N+](=C=[NH2+])C[SiH2-],35